Computed reactions and their energies (gas phase, electronic energies; reactants and products apart; closed-shell steps only; machine-learned potential)

reactant: C/C=C(/C)CC(=O)CO
product: CCC1(C)CC(=O)CO1
reaction energy: -39 ± 2 kJ/mol

reactant: C/C=C(/C)CC(=O)CO
product: C[C@@H]1CC(=O)CO[C@@H]1C
reaction energy: -34 ± 2 kJ/mol

reactant: C/C=C(/C)CC(=O)CO
product: C/C=C(/C)CC=O.C=O
reaction energy: +113 ± 2 kJ/mol

* * *

reactant: C[C@@H]1N(O)CN[C@]1(C)N
product: CC(=N)C(C)N(O)CN
reaction energy: +27 ± 3 kJ/mol

reactant: C[C@@H]1N(O)CN[C@]1(C)N
product: C[C@@H]1N=CN[C@]1(C)N.O
reaction energy: -152 ± 3 kJ/mol

reactant: C[C@@H]1N(O)CN[C@]1(C)N
product: C=C(N)C(C)N(O)CN
reaction energy: +42 ± 3 kJ/mol

reactant: C[C@@H]1N(O)CN[C@]1(C)N
product: CC1=NCNC1(C)N.O
reaction energy: -130 ± 3 kJ/mol

reactant: C[C@@H]1N(O)CN[C@]1(C)N
product: CC(=N)/C(C)=N\CN.O
reaction energy: -65 ± 3 kJ/mol

* * *

reactant: C=NC(C)/C(S)=N\CO
product: C=NC(C)C(=S)NCO
reaction energy: -69 ± 3 kJ/mol

reactant: C=NC(C)/C(S)=N\CO
product: C/C=N/C.OCN=C=S
reaction energy: +3 ± 3 kJ/mol

* * *

reactant: CO[C@@]1(O)[C@H](/C=C/N)[C@@]1(N)Cl
product: COC(=O)C(N)(Cl)/C=C\CN
reaction energy: -121 ± 3 kJ/mol

reactant: CO[C@@]1(O)[C@H](/C=C/N)[C@@]1(N)Cl
product: CO[C@]1(O)C(=N)[C@H]1/C=C/N.Cl
reaction energy: +120 ± 3 kJ/mol

reactant: CO[C@@]1(O)[C@H](/C=C/N)[C@@]1(N)Cl
product: COC(O)(/C=C/CN)C(=N)Cl
reaction energy: -43 ± 3 kJ/mol

reactant: CO[C@@]1(O)[C@H](/C=C/N)[C@@]1(N)Cl
product: CO.N/C=C/[C@H]1C(=O)[C@]1(N)Cl
reaction energy: +106 ± 3 kJ/mol

* * *

reactant: C#COCC(O)ONC
product: C=C(O)ONC.C=C=O
reaction energy: -86 ± 3 kJ/mol

reactant: C#COCC(O)ONC
product: C#COCC(O)O.C=N
reaction energy: -69 ± 3 kJ/mol

reactant: C#COCC(O)ONC
product: C#COCC=O.CNO
reaction energy: +75 ± 3 kJ/mol

reactant: C#COCC(O)ONC
product: CNOC1CO[C]CO1
reaction energy: +58 ± 3 kJ/mol

reactant: C#COCC(O)ONC
product: C#CO/C=C/ONC.O
reaction energy: +100 ± 3 kJ/mol

* * *

reactant: C[C@@H](N)[C@](N)(CP)/C(Br)=N/N
product: Br.C[C@@H](N)[C@]1(N)CP/C1=N\N
reaction energy: +65 ± 3 kJ/mol

reactant: C[C@@H](N)[C@](N)(CP)/C(Br)=N/N
product: C=P.C[C@@H](N)[C@@H](N)/C(Br)=N/N
reaction energy: +102 ± 3 kJ/mol

* * *

reactant: CCC1=CNSC=C1C
product: CC/C(C=N)=C(\C)C=S
reaction energy: -3 ± 3 kJ/mol

reactant: CCC1=CNSC=C1C
product: CCC1=C(C)CSN=C1
reaction energy: -42 ± 3 kJ/mol

reactant: CCC1=CNSC=C1C
product: CCC1=CN=S=CC1C
reaction energy: +44 ± 3 kJ/mol

* * *

reactant: FC1=CSCC1.NC1=C(S)C1
product: N[C@@]1([C@@H]2SCC[C@H]2F)CC1=S
reaction energy: -161 ± 3 kJ/mol

reactant: FC1=CSCC1.NC1=C(S)C1
product: N[C@@]1([C@@]2(F)CCSC2)CC1=S
reaction energy: -171 ± 3 kJ/mol

reactant: FC1=CSCC1.NC1=C(S)C1
product: N[C@@]1([C@H]2SCC=C2F)C[C@H]1S
reaction energy: -195 ± 3 kJ/mol

reactant: FC1=CSCC1.NC1=C(S)C1
product: N=C1C[C@@]1(S)[C@H]1SCC[C@@H]1F
reaction energy: -169 ± 3 kJ/mol